Lowest calculated barriers found (gas phase, electronic energies; reactants and products apart; closed-shell steps only)

C=C=C(N)N=C.[SiH3]C1=C2CN12

| product | barrier (eV) | reaction energy (eV) |
|---|---|---|
| C=N/C(N)=C1/CC12CN=C2[SiH3] | 0.00 ± 0.03 | -3.60 ± 0.03 |
| C=C([SiH2]C1=C2CN21)/C(N)=N\C | 0.64 ± 0.03 | -2.42 ± 0.03 |

CC1(C)SCC(F)=C1NS

| product | barrier (eV) | reaction energy (eV) |
|---|---|---|
| CC1(C)SCC(F)/C1=[NH+]\[S-] | 1.44 ± 0.03 | -0.02 ± 0.03 |
| C=C(C)/C(NS)=C(/F)CS | 2.66 ± 0.09 | 0.74 ± 0.03 |
| C.Cc1scc(F)c1NS | 3.42 ± 0.03 | 0.15 ± 0.03 |
| CC1(C)SC=C/C1=N/S.F | 4.27 ± 0.03 | -0.07 ± 0.03 |

Oc1ncco1

| product | barrier (eV) | reaction energy (eV) |
|---|---|---|
| O=c1[nH]cco1 | 2.04 ± 0.02 | -0.41 ± 0.02 |
| O=C=N/C=C\O | 2.81 ± 0.02 | 0.17 ± 0.02 |
| OC1=N[C]CO1 | 3.20 ± 0.02 | 2.34 ± 0.02 |
| C=C=NC(=O)O | 3.33 ± 0.02 | 0.55 ± 0.02 |
| O=C1N=CCO1 | 4.45 ± 0.02 | -0.14 ± 0.02 |

C/C(Cl)=C1/[C]O1.O=c1ccc(=O)so1

| product | barrier (eV) | reaction energy (eV) |
|---|---|---|
| C/C(Cl)=C1\OC1c1cc(=O)soc1=O | 1.16 ± 0.04 | -2.92 ± 0.04 |

C=C(C)OCSF

| product | barrier (eV) | reaction energy (eV) |
|---|---|---|
| C=C(C)OC=S.F | 2.34 ± 0.02 | -0.46 ± 0.02 |
| C=S.CC(=O)CF | 2.57 ± 0.09 | -0.14 ± 0.02 |
| C=CC.O=CSF | 4.10 ± 0.02 | 0.30 ± 0.02 |

C[C@]1(N)CCO[C@H](N)C1

| product | barrier (eV) | reaction energy (eV) |
|---|---|---|
| CC(N)(CC=N)CCO | 2.60 ± 0.03 | 0.76 ± 0.03 |
| CC1=CCOC(N)C1.N | 3.17 ± 0.03 | 0.69 ± 0.03 |
| C=C1CCOC(N)C1.N | 3.21 ± 0.03 | 0.74 ± 0.03 |
| CC(N)(CC=O)CCN | 3.27 ± 0.03 | 0.45 ± 0.03 |
| CC1=CC(N)OCC1.N | 3.38 ± 0.03 | 0.72 ± 0.03 |
| CC(C)(N)CCOC=N | 4.48 ± 0.03 | 0.45 ± 0.03 |
| CC(=N)CCOC(C)N | 4.58 ± 0.03 | 0.68 ± 0.03 |

C/C(=N/S)[C@]1(F)C[C@H](C)N1

| product | barrier (eV) | reaction energy (eV) |
|---|---|---|
| C/C(=N/S)C1=NC(C)C1.F | 1.72 ± 0.03 | 0.43 ± 0.03 |
| C/C(N=S)=C(/F)CC(C)N | 1.78 ± 0.09 | 0.47 ± 0.09 |
| C/C(=[NH+]/[S-])[C@]1(F)C[C@H](C)N1 | 2.18 ± 0.03 | 0.24 ± 0.03 |
| C=C(N[C]C)/C(C)=N\S.F | 2.59 ± 0.03 | 2.01 ± 0.03 |
| C=CCC(N)(F)/C(C)=N\S | 3.32 ± 0.03 | -0.28 ± 0.03 |
| C[C@H]1C[C@]2(F)N1[C@@]2(C)NS | 3.40 ± 0.03 | 1.11 ± 0.03 |

C#CC(C=C)(CN)NC

| product | barrier (eV) | reaction energy (eV) |
|---|---|---|
| C=C=C(C=C)NC.C=N | 2.16 ± 0.03 | 0.68 ± 0.03 |
| C#C/C(=C/C)NC.C=N | 2.19 ± 0.03 | 0.70 ± 0.03 |
| C#C[C@]1(NC)CN[C@H]1C | 3.22 ± 0.03 | 0.23 ± 0.03 |
| C#C[C@]1(CN)[C@H](C)N1C | 3.24 ± 0.03 | 0.30 ± 0.03 |
| C[NH+]1[C-]2CC=CC21CN | 3.38 ± 0.03 | 0.93 ± 0.03 |
| C#CC(C=C)NC.C=N | 4.19 ± 0.03 | 1.10 ± 0.03 |